OB(O)CBr with 10 partners: lowest computed barriers found (gas phase, electronic energies; reactants and products apart; closed-shell steps only; ±0.02 eV)

| partner | products | barrier (eV) | reaction energy (eV) |
|---|---|---|---|
| hydrogen bromide | O[B-]([OH2+])(Br)CBr | 0.78 | 0.31 |
| N,N-dimethylvinylamine | CC(OB(O)CBr)N(C)C | 0.93 | -0.60 |
| dimethylborane | CB(C)OB(O)CBr.[H][H] | 0.99 | -1.06 |
| methanol | COB(O)CBr.O | 1.05 | -0.07 |
| phosphaethene | OPCB(O)CBr | 1.21 | -0.22 |
| silane | OBCBr.O[SiH3] | 1.42 | 0.59 |
| pyrrole | O.OB(CBr)n1cccc1 | 1.54 | 0.35 |
| formic acid | O.O=COB(O)CBr | 2.07 | 0.26 |
| 1,3-butadiene | C=CC(C)OB(O)CBr | 2.30 | -0.39 |
| vinyl alcohol | OCCOB(O)CBr | 2.83 | -0.44 |